Calculated reaction energies (electronic energies, gas phase; products apart; closed-shell steps only; ±4 kJ/mol)

reactant: N#Cc1ccc([CH2:1][O:2][N+:3](=O)[O-:4])cc1
product: N#Cc1ccc([CH:1]=[O:2])cc1.O=[N:3][OH:4]
bonds: broken C1–H5, O2–N3; formed O4–H5
reaction energy: -89 kJ/mol

reactant: N#Cc1ccc([CH2:1][O:2][N+](=O)[O-:3])[cH:4]c1
product: N#CC1=C[CH:4]([O:3][N+]([O-])=[O:2])C(=[CH2:1])C=C1
bonds: broken C1–O2; formed O3–C4
reaction energy: +131 kJ/mol

reactant: N#Cc1ccc(CO[N+](=[O:1])[O-:2])[cH:3][cH:4]1
product: N#CC1=CC=C2CON3[O:1][C@H:3]2[C@H:4]1[O:2]3
bonds: formed O1–C3, O2–C4
reaction energy: +190 kJ/mol

* * *

reactant: N#CC[CH2:1][O:2][N+:3](=O)[O-:4]
product: N#CC[CH:1]=[O:2].O=[N:3][OH:4]
bonds: broken C1–H5, O2–N3; formed O4–H5
reaction energy: -72 kJ/mol

reactant: N#C[CH2:4][CH2:1][O:2][N+](=O)[O-:3]
product: N#C[CH:4]=[CH2:1].[O-][N+](=[O:2])[OH:3]
bonds: broken C1–O2, C4–H5; formed O3–H5
reaction energy: +63 kJ/mol